Calculated reactions, lowest barriers found (gas phase, no zero-point energy; products apart, ions in contact; closed-shell steps only; machine-learned potential)

Start: CO[C@H](CN)[C@H](C)F

| product | barrier (kcal/mol) | reaction energy (kcal/mol) |
|---|---|---|
| C=CC(CN)OC.F | 61.5 ± 0.6 | 15.6 ± 0.6 |
| C/C=C(/CN)OC.F | 63.7 ± 0.6 | 13.4 ± 0.6 |
| CC(F)/C=C\N.CO | 76.0 ± 0.6 | 11.7 ± 0.6 |
| C/C(F)=C/CN.CO | 76.2 ± 0.6 | 16.3 ± 0.6 |
| C=N.COCC(C)F | 107.0 ± 0.6 | 24.1 ± 0.6 |

Start: CNP(C=S)C(C)CN

| product | barrier (kcal/mol) | reaction energy (kcal/mol) |
|---|---|---|
| CNP1CSNCC1C | 53.4 ± 0.7 | -10.6 ± 0.7 |
| C=C(C)P(C=S)NC.N | 65.7 ± 0.6 | 12.5 ± 0.6 |
| C#[S+].CN[P-]C(C)CN | 68.9 ± 2.1 | 66.5 ± 2.1 |